Isomers, calculated energies in kcal/mol (gas phase, electronic energies; best shapes found)

| isomer | energy |
|---|---|
| CCC(C)C/N=C(\C)CO | 0.0 |
| CC[C@]1(C)C[C@@H](C)N(O)C1 | 21.0 ± 0.7 |
| CCC(C)C[N+]([O-])=C(C)C | 31.4 ± 0.7 |
| C=C(C)N(O)CC(C)CC | 38.5 ± 0.7 |
| CCC(C)CN1OC1(C)C | 39.4 ± 0.7 |

---

| isomer | energy |
|---|---|
| C=C(Br)CCB=NC | 0.0 |
| C=NB1CCC1(C)Br | 4.0 ± 0.6 |
| C=NBCCC(=C)Br | 7.7 ± 0.6 |

---

| isomer | energy |
|---|---|
| C=B/C(C)=C(\C)NC | 0.0 |
| CN/C(C)=C1\CB1C | 4.7 ± 0.6 |
| CBC=C=C(C)NC | 5.7 ± 0.6 |
| C/B=C(C)/C(C)=N/C | 5.9 ± 0.6 |
| C=BC/C=C(/C)NC | 15.4 ± 0.6 |

---

| isomer | energy |
|---|---|
| N=C=CC(=N)SNS | 0.0 |
| N=C=C=C(N)SNS | 12.6 ± 0.6 |
| N=C(C#CN)SNS | 13.4 ± 0.6 |
| N=C=CC(=[NH2+])SN[S-] | 16.7 ± 0.6 |

---

| isomer | energy |
|---|---|
| CC1CCC(N)=NC1=O | 0.0 |
| CC1CCC(=O)N=C1N | 1.3 ± 0.6 |
| CCCCC(=N)N=C=O | 13.6 ± 0.6 |
| C=CCC/C(N)=N/C=O | 22.2 ± 0.6 |
| C[C@H]1CC[C@]1(N)N=C=O | 22.9 ± 0.6 |

---

| isomer | energy |
|---|---|
| CNOC1=CCC=C=N1 | 0.0 |
| CNOC1=N[C]C=CC1 | 2.1 ± 2.1 |
| CNOC1=NC#CCC1 | 12.2 ± 0.6 |

---

| isomer | energy |
|---|---|
| COc1ccc(C(Cl)CC[O-])cc1 | 0.0 |
| COc1ccc([C-](Cl)CCO)cc1 | 5.3 ± 0.9 |
| COc1c[c-]c(C(Cl)CCO)cc1 | 12.5 ± 0.9 |
| COc1ccc(OCC[CH-]Cl)cc1 | 35.5 ± 0.9 |
| COc1ccc(C(Cl)C[CH-]O)cc1 | 38.8 ± 0.9 |

---

| isomer | energy |
|---|---|
| CCN(N)C#C/C(C)=N/O | 0.0 |
| CCN(N)C#C/C(C)=[NH+]/[O-] | 6.9 ± 0.7 |
| CC[N+](=N)/[C-]=C/C(C)=N/O | 9.1 ± 0.7 |

---

| isomer | energy |
|---|---|
| C/N=C1/CN(C)CO1 | 0.0 |
| CN1C=C(CN)OC1 | 10.1 ± 0.6 |
| CN1COC2(CN2)C1 | 21.2 ± 0.6 |
| CN(CO)CC1=NC1 | 36.2 ± 0.6 |

---

| isomer | energy |
|---|---|
| C=NC(C)/C=N/C(C)C | 0.0 |
| C=N/C(C)=C/NC(C)C | 2.5 ± 0.6 |
| CC1=NCC1NC(C)C | 6.0 ± 0.6 |
| C=C(/C=[NH+]/C(C)C)[N-]C | 26.3 ± 2.1 |